Calculated relative energies of isomers, kJ/mol (gas phase, no zero-point energy; best shapes found; ±2 kJ/mol)

isomer,energy
N=C1CCCC1N,0
CCCC(N)C#N,0
N#CCCCCN,2
NC1=CCCC1N,8
CCCC(=N)C=N,45
N[C@@]12CCC[C@@H]1N2,58
N=CCCCC=N,70

isomer,energy
CC([S-])[N+](C)=N,0
CC1SNN1C,5
C=[N+](N)C(C)[S-],13
CC1N(C)S1=N,16
C/C=[N+](\C)N[S-],37
C/C=[N+](/C)N[S-],45